Calculated reactions (gas phase, no zero-point energy; relative to separate molecules; machine-learned potential)

reactant: CC#CC(C)=[C:1]=O.[PH3:2]
product: C[C-]=C=C(C)[C:1](=O)[PH3+:2]
bonds: formed C1-P2
barrier: 7 ± 1 kcal/mol
reaction energy: 7 ± 1 kcal/mol

reactant: CC(C#[C:2]C)=[C:1]=O.[PH3:3]
product: CC(=C=[CH:2]C)[C:1](=O)[PH2:3]
bonds: broken P3-H4; formed C1-P3, C2-H4
barrier: 36 ± 2 kcal/mol
reaction energy: -30 ± 1 kcal/mol

reactant: CC#C[C:1](C)=[C:2]=O.[PH3:3]
product: CC#C[CH:1](C)[C:2](=O)[PH2:3]
bonds: broken P3-H4; formed C1-H4, C2-P3
barrier: 51 ± 1 kcal/mol
reaction energy: -25 ± 1 kcal/mol

reactant: O=C(O)C[CH:1]=[C:2]=O.[PH3:3]
product: O=C(O)C[CH:1]([CH:2]=O)[PH2:3]
bonds: broken P3-H4; formed C1-P3, C2-H4
barrier: 40 ± 1 kcal/mol
reaction energy: -27 ± 1 kcal/mol

reactant: O=C(O)C[CH:1]=[C:2]=O.[PH3:3]
product: O=C(O)C[CH2:1][C:2](=O)[PH2:3]
bonds: broken P3-H4; formed C1-H4, C2-P3
barrier: 44 ± 1 kcal/mol
reaction energy: -29 ± 1 kcal/mol

reactant: O=C=CC[C:1](O)=[O:2].[PH3:3]
product: O=C=CC[C:1](O)([OH:2])[PH2:3]
bonds: broken P3-H4; formed C1-P3, O2-H4
barrier: 56 ± 1 kcal/mol
reaction energy: 3 ± 1 kcal/mol

reactant: O=C=CC[C:1](O)=[O:2].[PH3:3]
product: O=C=CC[CH:1](O)[O:2][PH2:3]
bonds: broken P3-H4; formed C1-H4, O2-P3
barrier: 67 ± 1 kcal/mol
reaction energy: -1 ± 1 kcal/mol

reactant: C[C:1](C1CO1)=[C:2]=O.[PH3:3]
product: C[C@:1]([C@H]1CO1)([CH:2]=O)[PH2:3]
bonds: broken P3-H4; formed C1-P3, C2-H4
barrier: 40 ± 1 kcal/mol
reaction energy: -24 ± 1 kcal/mol

reactant: C[C:1](C1CO1)=[C:2]=O.[PH3:3]
product: C[C@@H:1]([C@@H]1CO1)[C:2](=O)[PH2:3]
bonds: broken P3-H4; formed C1-H4, C2-P3
barrier: 48 ± 1 kcal/mol
reaction energy: -27 ± 1 kcal/mol

reactant: CC(C(=O)O)=[C:1]=[O:2].[PH3:3]
product: C/C(C(=O)O)=[C:1](/[OH:2])[PH2:3]
bonds: broken P3-H4; formed C1-P3, O2-H4
barrier: 39 ± 1 kcal/mol
reaction energy: -17 ± 1 kcal/mol

reactant: C[C:1](C(=O)O)=[C:2]=O.[PH3:3]
product: C[C:1](C(=O)O)([CH:2]=O)[PH2:3]
bonds: broken P3-H4; formed C1-P3, C2-H4
barrier: 44 ± 1 kcal/mol
reaction energy: -17 ± 1 kcal/mol

reactant: C[C:1](C(=O)O)=[C:2]=O.[PH3:3]
product: C[CH:1](C(=O)O)[C:2](=O)[PH2:3]
bonds: broken P3-H4; formed C1-H4, C2-P3
barrier: 52 ± 1 kcal/mol
reaction energy: -19 ± 1 kcal/mol

reactant: C[C:1](C(F)F)=[C:2]=O.[PH3:3]
product: C[C:1](C(F)F)([CH:2]=O)[PH2:3]
bonds: broken P3-H4; formed C1-P3, C2-H4
barrier: 41 ± 1 kcal/mol
reaction energy: -24 ± 1 kcal/mol

reactant: C[C:1](C(F)F)=[C:2]=O.[PH3:3]
product: C[CH:1](C(F)F)[C:2](=O)[PH2:3]
bonds: broken P3-H4; formed C1-H4, C2-P3
barrier: 46 ± 1 kcal/mol
reaction energy: -27 ± 1 kcal/mol

reactant: CC[C:1](C)=[C:2]=O.[PH3:3]
product: CC[C:1](C)([CH:2]=O)[PH2:3]
bonds: broken P3-H4; formed C1-P3, C2-H4
barrier: 39 ± 1 kcal/mol
reaction energy: -26 ± 1 kcal/mol